Addition, calculated barrier and reaction energy (gas phase, no zero-point energy; relative to separate molecules; closed-shell steps only; from a machine-learned potential)

(barrier, reaction energy; kcal/mol)
CCO.O=C[SiH2]Cl | CCOC(O)[SiH2]Cl | 32.0 ± 0.5 | -17.6 ± 0.5
C=C[SiH2]Cl.c1c[nH]cn1 | C=C[Si@H](Cl)[C@H]1C=NCN1 | 36.7 ± 0.6 | -1.0 ± 0.7
CC(=O)O.CC(=O)[SiH2]Cl | C=C(OC(C)(O)O)[SiH2]Cl | 37.3 ± 0.6 | 7.6 ± 0.7
C=C(C)[SiH2]Cl.C=COC | COCCC/C(C)=[SiH]/Cl | 40.5 ± 0.6 | 3.0 ± 0.6
CO[SiH2]Cl.Oc1ccccc1 | CO[Si@H](Cl)[C@H]1C=CCC=C1O | 44.7 ± 0.8 | -0.5 ± 0.8
CBC.CC(=O)[SiH2]Cl | C[BH-](C)[SiH](Cl)C(C)=[OH+] | 55.1 ± 0.6 | 14.3 ± 0.6
C=CC[SiH2]Cl.c1ccncc1 | C=CC[SiH](Cl)C1C=CNC=C1 | 58.3 ± 0.8 | -2.6 ± 0.8
CC1=NOCO1.COn1oc(S)nc1=S | COn1oc(SC2(C)NOCO2)nc1=S | 60.0 ± 1.1 | -4.1 ± 1.1
C=C1C(C)N1C.CN(CO)CO | C[C@H]1N(C)[C@]1(C)CN(CO)CO | 65.5 ± 2.2 | -32.7 ± 0.8
Cl[SiH2]C1CC1.c1cc[nH]c1 | Cl[SiH2][C@H]1C[C@H]1[C@@H]1C=CCN1 | 72.8 ± 0.7 | 3.5 ± 0.7